Computed reactions, easiest found (gas phase, electronic energies; products apart)

From CO[C@H]1C(=O)[C@@]2(N)C[C@@H]12
1. CO/C=C\CC(N)=C=O; energy change 0.13 ± 0.03 eV, barrier 1.02 ± 0.03 eV
2. CO[C@@H]1C=C[C@@H](N)C1=O; energy change -0.87 ± 0.03 eV, barrier 1.94 ± 0.09 eV
3. COC1=CC[C@]2(N)O[C@H]12; energy change -0.15 ± 0.03 eV, barrier 2.37 ± 0.03 eV
4. COC1CC=C(N)C1=O; energy change -1.44 ± 0.03 eV, barrier 3.20 ± 0.03 eV
From CC#C[C@]12CC[C@H]1C=C(F)O2
1. CC#CC1=[O+][C-](F)C=CCC1; energy change 1.27 ± 0.09 eV, barrier 1.50 ± 0.03 eV
2. CC#C[C@]12CC[C@H]1[C@H]2C(=O)F; energy change -0.33 ± 0.04 eV, barrier 1.82 ± 0.09 eV
3. C=C=C=C1CCC1/C=C(\O)F; energy change 0.81 ± 0.03 eV, barrier 2.66 ± 0.03 eV
4. C=C=C=C1OC(F)=CC1CC; energy change 0.29 ± 0.03 eV, barrier 3.20 ± 0.09 eV
From CNC(C)C(=S)C(=O)CO
1. CN[C@H](C)[C@@]1(CO)SC1=O; energy change 0.15 ± 0.03 eV, barrier 2.13 ± 0.03 eV
2. CN/C(C)=C1/SC1(O)CO; energy change 0.48 ± 0.03 eV, barrier 2.15 ± 0.03 eV
3. C=N[C@H](C)[C@H](S)C(=O)CO; energy change -0.14 ± 0.03 eV, barrier 2.63 ± 0.03 eV
From Nc1ccc(C/C(O)=C/CO)cc1
1. C=CC(=O)Cc1ccc(N)cc1.O; energy change 0.17 ± 0.04 eV, barrier 1.38 ± 0.04 eV
2. Nc1ccc(CC(=O)CCO)cc1; energy change -0.46 ± 0.04 eV, barrier 2.04 ± 0.04 eV
3. N=C1C=CC(C/C(O)=C/CO)=CC1; energy change 1.20 ± 0.04 eV, barrier 3.58 ± 0.04 eV
4. Cc1ccc(N)cc1.O=C=CCO; energy change 0.90 ± 0.04 eV, barrier 3.99 ± 0.04 eV
From CS(=O)(=O)/C=C(\O)CCN
1. CS(=O)(=O)CC(=O)CCN; energy change -0.12 ± 0.03 eV, barrier 2.28 ± 0.03 eV
2. C.NCCC(=O)C=S(=O)=O; energy change 1.42 ± 0.03 eV, barrier 3.01 ± 0.03 eV
From CC#CC/C(O)=C/CO
1. CC#CCC(=O)CCO; energy change -0.40 ± 0.02 eV, barrier 2.04 ± 0.02 eV
2. C/C=C1\CC1(O)/C=C\O; energy change 0.54 ± 0.02 eV, barrier 2.53 ± 0.02 eV